Calculated reactions, lowest barriers found (electronic energies, gas phase; reactants and products apart; from a machine-learned potential)

reaction, reaction energy, barrier (kcal/mol)
C=C(F)N=O.C=C1C(O)N1O -> C=C(C=O)N(O)C/C(F)=N\O | -67.4 ± 0.8 | 9.3 ± 0.8
C=C(F)N=O.C=C1C(O)N1O -> O[C@H]1N(O)[C@]12CCC(F)=NO2 | -65.6 ± 0.8 | 9.3 ± 0.8
C=C(F)N=O.C=C1C(O)N1O -> O[C@H]1N(O)[C@]12CON=C(F)C2 | -62.1 ± 0.8 | 15.6 ± 0.8
C=C(F)N=O.C=C1C(O)N1O -> [O-][N+]1=C(CC/C(F)=N\O)C1O | -37.5 ± 0.8 | 15.9 ± 0.8
C=C(F)N=O.C=C1C(O)N1O -> C=C(F)N(O)C/C(C=O)=N\O | -68.5 ± 0.8 | 16.3 ± 2.2
C=C(F)N=O.C=C1C(O)N1O -> C=C1C(OC/C(F)=N\O)N1O | -28.2 ± 0.8 | 27.0 ± 0.8
C=C(O)/C=C(\O)[SiH2]F -> C/C(O)=C\C(=O)[SiH2]F | -4.1 ± 0.6 | 22.3 ± 0.6
C=C(O)/C=C(\O)[SiH2]F -> C=C=CC(=O)[SiH2]F.O | 28.9 ± 0.6 | 47.0 ± 0.6
C=C(O)/C=C(\O)[SiH2]F -> CC(=O)/C=C(\O)[SiH2]F | -15.9 ± 0.6 | 52.9 ± 0.6
C=C(O)/C=C(\O)[SiH2]F -> OC1=CC(O)([SiH2]F)C1 | 15.9 ± 0.6 | 56.0 ± 0.6
C=C(O)/C=C(\O)[SiH2]F -> C/C(O)=C\C(O)=[SiH]/F | 29.6 ± 0.6 | 71.0 ± 0.6
C=C(O)/C=C(\O)[SiH2]F -> C=C=C=C(O)[SiH2]F.O | 43.0 ± 0.6 | 91.4 ± 0.6
C#CC(C)C(=O)Cl -> C#CC(C)=C=O.Cl | 25.1 ± 0.5 | 47.1 ± 0.5
C#CC(C)C(=O)Cl -> CC=C=CC(=O)Cl | -5.8 ± 0.5 | 71.3 ± 0.5
C#CC(C)C(=O)Cl -> C#C/C(C)=C(/O)Cl | 12.5 ± 0.5 | 73.8 ± 0.5
C#CC(C)C(=O)Cl -> CC1=C=COC1Cl | 46.1 ± 0.5 | 75.7 ± 0.5